Lowest calculated barriers found (gas phase, electronic energies; products apart; closed-shell steps only)

Start: C=C=NO/C(=N\C)C(C)C
- C=C[N-]OC(=[N+]=C)C(C)C: ΔE = 90 ± 9 kJ/mol   barrier 193 ± 3 kJ/mol  ([1,6] hydrogen shift)
- C/N=C1\ON2CC2C1(C)C: ΔE = -71 ± 3 kJ/mol   barrier 284 ± 3 kJ/mol


Start: C/C=C(/CC)C(C)(O)CC
- C=C/C(CC)=C(\C)O.CC: ΔE = 62 ± 2 kJ/mol   barrier 323 ± 9 kJ/mol  (loss of ethane)
- C.C/C=C(/CC)C(=O)CC: ΔE = 13 ± 2 kJ/mol   barrier 358 ± 2 kJ/mol  (loss of methane)
- C/C=C/CC.CCC(C)=O: ΔE = 24 ± 2 kJ/mol   barrier 373 ± 2 kJ/mol


Start: CCC(=S)C(C)(O)CCF
- C=C.CC(O)(C=S)CCF: ΔE = 132 ± 3 kJ/mol   barrier 302 ± 9 kJ/mol  (loss of ethylene)
- C=C(CCF)C(=S)CC.O: ΔE = 66 ± 3 kJ/mol   barrier 307 ± 3 kJ/mol  (loss of water)
- C=C(O)CCF.CCC=S: ΔE = 118 ± 3 kJ/mol   barrier 346 ± 3 kJ/mol
- C.CCC(=S)C(=O)CCF: ΔE = 56 ± 3 kJ/mol   barrier 385 ± 3 kJ/mol  (loss of methane)
- CC(=O)CCF.CCC=S: ΔE = 71 ± 3 kJ/mol   barrier 388 ± 3 kJ/mol
- CCC(=S)C(C)=O.CCF: ΔE = 59 ± 3 kJ/mol   barrier 391 ± 3 kJ/mol


Start: C#C/C=C(\N)C=N
- C=C=CC(=N)C=N: ΔE = 29 ± 2 kJ/mol   barrier 200 ± 2 kJ/mol  ([1,5] hydrogen shift)
- NC1=CNC=C=C1: ΔE = 36 ± 2 kJ/mol   barrier 340 ± 3 kJ/mol  (ring closure (ring of 6))
- C=C=CC(N)=C=N: ΔE = 92 ± 2 kJ/mol   barrier 392 ± 2 kJ/mol  ([1,5] hydrogen shift)